Computed activation energies (gas phase, electronic energies; relative to separate molecules; from a machine-learned potential)

Reactions of C=CO.CC(=O)/C=C/C1CC1

| product | barrier (kcal/mol) | kind |
|---|---|---|
| CC(O)(/C=C/C1CC1)CC=O | 19.9 ± 0.4 | addition |
| CC(=O)C(CC=O)CC1CC1 | 29.9 ± 0.4 | addition |
| C=COC(C)(O)/C=C/C1CC1 | 36.0 ± 0.4 | addition |
| CC(=O)[C@H]1C=CCC[C@H](O)C1 | 53.7 ± 0.5 |  |

Reactions of C=CO.CC(=O)/C=C\CN

| product | barrier (kcal/mol) | kind |
|---|---|---|
| CC(=O)C(CC=O)CCN | 31.4 ± 0.7 | addition |

Reactions of C=CC(=O)Cc1cccs1.C=CO

| product | barrier (kcal/mol) | kind |
|---|---|---|
| OC1CCC=C(Cc2cccs2)O1 | 19.3 ± 0.9 | [4+2] cycloaddition |
| O=CCCCC(=O)Cc1cccs1 | 19.4 ± 0.9 | addition |
| CC(CC=O)C(=O)Cc1cccs1 | 26.2 ± 0.9 | addition |
| C=CC(=O)/C=C1\SC=C[C@H]1[C@H](C)O | 37.0 ± 0.9 | addition |
| C=COCCC(=O)Cc1cccs1 | 45.8 ± 0.9 | addition |
| C=COC(C)C(=O)Cc1cccs1 | 52.4 ± 0.9 | addition |
| O/C=C\C/C=C(/O)Cc1cccs1 | 69.2 ± 0.9 | addition |

Reactions of C=CO.CC(=O)/C=C/S(C)(=O)=O

| product | barrier (kcal/mol) | kind |
|---|---|---|
| CC(=O)CC(CC=O)S(C)(=O)=O | 21.0 ± 0.8 | addition |
| CC(=O)C1C=S(C)(=O)OCC1O | 49.8 ± 1.0 | [4+2] cycloaddition |

Reactions of C=CC(=O)CCCl.C=CO

| product | barrier (kcal/mol) | kind |
|---|---|---|
| OC1CCC=C(CCCl)O1 | 18.5 ± 0.7 | [4+2] cycloaddition |
| O=CCCCC(=O)CCCl | 21.9 ± 0.7 | addition |
| CC(CC=O)C(=O)CCCl | 25.3 ± 0.7 | addition |
| C=C/C(=C/CCl)OC(C)O | 36.9 ± 0.7 | addition |
| C=C=C(CCCl)OC(C)O | 51.0 ± 0.7 | addition |
| C=CC(CCCl)OCC=O | 51.4 ± 0.7 | addition |
| C=COC(C)C(=O)CCCl | 52.7 ± 0.7 | addition |

Reactions of C=CO.CC(=O)/C=C/NC(C)=O

| product | barrier (kcal/mol) | kind |
|---|---|---|
| CC(=O)/N=C/C(CCO)C(C)=O | 43.9 ± 0.8 | addition |
| C=COC(C)=O.CC(=O)/C=C/N | 45.6 ± 0.9 |  |
| C=C(N/C=C/C(C)=O)OCCO | 56.6 ± 0.8 | addition |